Cycloaddition: 4 computed examples (gas phase, no zero-point energy; relative to separate molecules; ±4 kJ/mol)

barrier in kJ/mol
O/C=C/Cc1ccccc1.O=[O+][O-] → O/C=C/CC1=C[C@@H]2OOO[C@@H]2C=C1: 54
O/C=C/c1ccc(Cl)cc1.O=[O+][O-] → O/C=C/C1=C[C@@H]2OOO[C@]2(Cl)C=C1: 59
C#[N+][O-].O/C=C\c1ccc(C(F)(F)F)cc1 → O/C=C\C1=C[C@@H]2ON=C[C@]2(C(F)(F)F)C=C1: 90
C#[N+][O-].O/C=C\Oc1ccccc1 → O/C=C\OC1=CC=C[C@@H]2ON=C[C@H]12: 95